Calculated reactions (electronic energies, gas phase; products apart)

CC[C:1](OC(C)=O)([Br:2])[NH:3]O → CC/[C:1](OC(C)=O)=[N:3]/O.[BrH:2] (loss of hydrogen bromide): broken C1-Br2, N3-H4; formed Br2-H4; barrier 25.0 ± 0.7 kcal/mol, ΔE +7.3 ± 0.7 kcal/mol

CC[C:1](Br)([NH:2]O)[O:3]C(C)=[O:4] → CC(=[O:3])[OH:4].CC/[C:1](Br)=[N:2]/O (loss of acetic acid): broken C1-O3, N2-H5; formed O4-H5; barrier 26.6 ± 0.7 kcal/mol, ΔE +1.8 ± 0.7 kcal/mol

CC[C:1](Br)(N[OH:2])[O:3]C(C)=O → CC(=O)[OH:3].CC/[C:1](Br)=[NH+]\[O-:2] (loss of acetic acid): broken C1-O3, O2-H4; formed O3-H4; barrier 32.9 ± 0.7 kcal/mol, ΔE +15.8 ± 0.7 kcal/mol

CCC(Br)(N[OH:1])O[C:2](C)=[O:3] → CC[C@]1(Br)N[O:1][C@@:2](C)([OH:3])O1 (rearrangement): broken O1-H4; formed O1-C2, O3-H4; barrier 44.2 ± 0.7 kcal/mol, ΔE -0.2 ± 0.7 kcal/mol

CC(=O)O[C:2](Br)([CH2:1]C)[NH:3][OH:4] → CC(=O)O[C:2](Br)([NH:3][CH2:1]C)[OH:4] (rearrangement): broken C1-C2, N3-O4; formed C1-N3, C2-O4; barrier 90.6 ± 0.7 kcal/mol, ΔE -32.4 ± 0.7 kcal/mol

* * *

C[C@@H](O[CH:2]=[O:3])[C@@H](C)[OH:1] → C[C@H]1O[CH:2]([OH:3])[O:1][C@@H]1C (rearrangement): broken O1-H4; formed O1-C2, O3-H4; barrier 44.3 ± 0.4 kcal/mol, ΔE +4.5 ± 0.3 kcal/mol

C[C@@H](O)[C@@H:1]([CH3:2])[O:3]C=[O:4] → C(=[O:3])[OH:4].CC(O)[CH:1]=[CH2:2] (loss of formic acid): broken C1-O3, C2-H5; formed O4-H5; barrier 55.2 ± 0.3 kcal/mol, ΔE +19.7 ± 0.3 kcal/mol

C[C@@H:1](O)[C@@H:2](C)[O:3]C=[O:4] → C(=[O:3])[OH:4].C/[C:1](O)=[CH:2]\C (loss of formic acid): broken C1-H5, C2-O3; formed O4-H5; barrier 56.6 ± 0.3 kcal/mol, ΔE +14.1 ± 0.3 kcal/mol

C[C@@H](OC=O)[C@@H:2]([CH3:1])[OH:3] → CC(OC=O)[CH:2]=[CH2:1].[OH2:3] (loss of water): broken C1-H4, C2-O3; formed O3-H4; barrier 70.5 ± 0.3 kcal/mol, ΔE +17.2 ± 0.3 kcal/mol

C[C@@H](O)[C@@H](C)[O:1][CH:2]=O → C[C@@H](O)[C@@H](C)[OH:1].[O+]#[C-:2] (loss of carbon monoxide): broken O1-C2, C2-H3; formed O1-H3; barrier 72.9 ± 0.3 kcal/mol, ΔE +11.7 ± 0.3 kcal/mol

C[C@@H:1](O)[C@@H:2](C)[O:3][CH:4]=O → C[CH:1](O)[CH:4]=O.C[CH:2]=[O:3] (loss of acetaldehyde): broken C1-C2, O3-C4; formed C1-C4; barrier 94.9 ± 0.3 kcal/mol, ΔE +26.6 ± 0.3 kcal/mol